[1,3] hydrogen shift, calculated (gas phase, electronic energies; closed-shell steps only; ±0.6 kcal/mol)

(reaction energy, barrier; kcal/mol)
- C/N=C/C(C)[SiH2]CF → CN/C=C(/C)[SiH2]CF: 2, 60
- NC1(C(Cl)Cl)CC1 → [NH3+]C1([C-](Cl)Cl)CC1: 63, 67
- CC(C)C(=N)C(F)CBr → CC(C)/C(N)=C(\F)CBr: 3, 62
- CN1CNC(=N)N1 → CN1CNC(N)=N1: -4, 55
- C[C@]12CO[C@@]1(C)CC(=S)N2 → C[C@]12CO[C@@]1(C)CC(S)=N2: 9, 39
- CC1(Cl)CCOP1/N=C(/O)S → CC1(Cl)CCOP1NC(=O)S: -9, 34